Calculated reactions, lowest barriers found (gas phase, no zero-point energy; products apart; ±2 kJ/mol)

Reactions of CO[Si@H]1C[C@H]1C(C)=O
- CO[SiH]1CC=C(C)O1: ΔE = -196 kJ/mol   barrier 45 kJ/mol  ([1,3] shift of a group)
- C=C(O)[C@@H]1C[Si@@H]1OC: ΔE = +70 kJ/mol   barrier 279 kJ/mol  ([1,3] hydrogen shift)


Reactions of CCP(O)OC(=O)S
- CCP(O)OC(O)=S: ΔE = +38 kJ/mol   barrier 146 kJ/mol  ([1,3] hydrogen shift)
- CCP(O)O.O=C=S: ΔE = -14 kJ/mol   barrier 170 kJ/mol
- CCP(O)S.O=C=O: ΔE = -23 kJ/mol   barrier 189 kJ/mol  (loss of carbon dioxide)
- CCP=O.O=C(O)S: ΔE = +150 kJ/mol   barrier 206 kJ/mol